Calculated relative energies of isomers, eV (gas phase, no zero-point energy; best shapes found; from a machine-learned potential, ±0.03 eV)

isomer,energy
O/[NH+]=C\Cc1cccs1,0.00
O/N=C\CC1=[S+]C=CC1,0.58
[OH2+]/N=C\Cc1cccs1,0.95
O/N=C\Cc1ccc[sH+]1,1.10